Calculated reaction energies (electronic energies, gas phase; products apart; closed-shell steps only; ±2 kJ/mol)

reactant: C(/C=[CH:1]/OCC1CO1)=[O:2]
product: C1=C[O:2][C@@H:1]1OC[C@@H]1CO1
bonds: formed C1-O2
reaction energy: 117 kJ/mol

reactant: O=C/[CH:1]=C/[O:2][CH2:3][CH:4]1CO1
product: C1O[C:4]1=[CH2:3].O=C[CH2:1]C=[O:2]
bonds: broken O2-C3, C4-H5; formed C1-H5
reaction energy: 91 kJ/mol

reactant: O=C/C=C/OC[CH:1]1[CH2:2][O:3]1
product: O=C/C=C/OC[CH2:1][CH:2]=[O:3]
bonds: broken C1-O3, C2-H4; formed C1-H4
reaction energy: -97 kJ/mol

reactant: O=C/C=C/O[CH2:1][CH:2]1C[O:3]1
product: O=C/C=C/O/[CH:1]=[CH:2]/C[OH:3]
bonds: broken C1-H4, C2-O3; formed O3-H4
reaction energy: -44 kJ/mol

reactant: O=C/C=C/O[CH2:1][CH:2]1C[O:3]1
product: O=C/C=C/O/[CH:1]=[CH:2]\C[OH:3]
bonds: broken C1-H4, C2-O3; formed O3-H4
reaction energy: -39 kJ/mol


reactant: C=C[CH2:4][CH2:3][O:2]/C=[CH:1]/B(O)O
product: C=C[CH:4]=[CH2:3].OB(O)[CH2:1]C=[O:2]
bonds: broken O2-C3, C4-H5; formed C1-H5
reaction energy: 20 kJ/mol

reactant: OB(O)/[CH:1]=[CH:2]/OC[CH2:3]C=[CH2:4]
product: OB(O)[CH:1]1[CH2:2]OC[CH:3]=C[CH2:4]1
bonds: broken C3-H5; formed C1-C4, C2-H5
reaction energy: -26 kJ/mol

reactant: C=CCC[O:3]/[CH:2]=[CH:1]/B(O)O
product: C=CCC[OH:3].OB(O)[C:1]#[CH:2]
bonds: broken C1-H4, C2-O3; formed O3-H4
reaction energy: 126 kJ/mol


reactant: COC(=O)/[CH:1]=C\[O:2][CH2:3][CH2:4]N
product: COC(=O)[CH2:1]C=[O:2].N[CH:4]=[CH2:3]
bonds: broken O2-C3, C4-H5; formed C1-H5
reaction energy: 23 kJ/mol

reactant: COC(=O)/C=C\[O:1][CH2:2][CH2:3]N
product: COC(=O)/C=C\[OH:1].N[CH:3]=[CH2:2]
bonds: broken O1-C2, C3-H4; formed O1-H4
reaction energy: 4 kJ/mol

reactant: CO[C:2](=O)/[CH:1]=C\OCC[NH2:3]
product: CO[C:2](=O)[NH:3]CCOC=[CH2:1]
bonds: broken C1-C2, N3-H4; formed C1-H4, C2-N3
reaction energy: -41 kJ/mol

reactant: COC(=O)/C=[CH:1]\[O:2][CH2:3]CN
product: COC(=O)C=[CH2:1].NC[CH:3]=[O:2]
bonds: broken C1-O2, C3-H4; formed C1-H4
reaction energy: 32 kJ/mol


reactant: O=[C:1]1[C@H:2]2CO[C@:3]1(F)[CH2:4]2
product: O=[C:1]=[CH:2]CO[C:3](F)=[CH2:4]
bonds: broken C1-C3, C2-C4
reaction energy: 1 kJ/mol

reactant: O=[C:1]1[C@@]2(F)C[C@@H:2]1[CH2:3]O2
product: O=[CH:1]C1(F)C[CH:2]=[CH:3]O1
bonds: broken C1-C2, C3-H4; formed C1-H4
reaction energy: -82 kJ/mol

reactant: O=[C:1]1[C@H:2]2CO[C@:3]1([F:4])C2
product: O=[C:1]([C@@:3]12C[C@@H:2]1CO2)[F:4]
bonds: broken C1-C2, C3-F4; formed C1-F4, C2-C3
reaction energy: 7 kJ/mol


reactant: COCC(C(C)=C(C)[CH3:2])=[CH2:1]
product: COC/C(=C(\C)C(C)=[CH2:2])[CH3:1]
bonds: broken C2-H3; formed C1-H3
reaction energy: 1 kJ/mol

reactant: CC(C)=C(C)C(=[CH2:1])[CH2:2][O:3][CH3:4]
product: CC(C)=C(C)C([CH3:1])=[CH2:2].[O:3]=[CH2:4]
bonds: broken C2-O3, C4-H5; formed C1-H5
reaction energy: 33 kJ/mol

reactant: C=[C:1](C(C)=C(C)[CH3:3])[CH2:2]OC
product: C=[C:1]=C(C)C(C)=[CH2:3].CO[CH3:2]
bonds: broken C1-C2, C3-H4; formed C2-H4
reaction energy: 137 kJ/mol


reactant: OB(O)/[CH:1]=C/[O:2][CH2:3][SH:4]
product: OB(O)[CH2:1]C=[O:2].[CH2:3]=[S:4]
bonds: broken O2-C3, S4-H5; formed C1-H5
reaction energy: 41 kJ/mol

reactant: OB(O)/C=C/[O:1][CH2:2][SH:3]
product: OB(O)/C=C/[OH:1].[CH2:2]=[S:3]
bonds: broken O1-C2, S3-H4; formed O1-H4
reaction energy: 72 kJ/mol

reactant: OB(O)/C=[CH:1]/[O:2][CH2:3][SH:4]
product: OB(O)/C=[CH:1]/[SH:4].[O:2]=[CH2:3]
bonds: broken C1-O2, C3-S4; formed C1-S4
reaction energy: 69 kJ/mol

reactant: OB(/[CH:1]=[CH:2]/OCS)[OH:3]
product: OB1[CH:1]([CH2:2]OCS)[O:3]1
bonds: broken O3-H4; formed C1-O3, C2-H4
reaction energy: 163 kJ/mol

reactant: OB(O)/C=C/O[CH2:1][SH:2]
product: OB(O)/C=C/O[CH:1]=[S:2].[H:3][H:4]
bonds: broken C1-H3, S2-H4; formed H3-H4
reaction energy: 116 kJ/mol


reactant: C[N:1]1C=CCC=C1[OH:2]
product: C[NH+:1]1C=CCC=C1[O-:2]
bonds: broken O2-H3; formed N1-H3
reaction energy: 88 kJ/mol

reactant: C[N:1]1C=C[CH2:2]C=C1O
product: C[NH+:1]1C=C[CH-:2]C=C1O
bonds: broken C2-H3; formed N1-H3
reaction energy: 189 kJ/mol

reactant: O[C:4]1=[CH:3]CC=C[N:2]1[CH3:1]
product: O[C@:4]1([CH3:1])[N:2]2C=CC[C@H:3]21
bonds: broken C1-N2; formed C1-C4, N2-C3
reaction energy: 51 kJ/mol

reactant: CN1C([OH:4])=[CH:3]C[CH:2]=[CH:1]1
product: CN1C(=[O:4])[C@H:3]2C[C@H:2]2[CH2:1]1
bonds: broken O4-H5; formed C1-H5, C2-C3
reaction energy: -63 kJ/mol

reactant: CN1C=[CH:1]CC=C1[OH:2]
product: C[N+]1=C[CH2:1]CC=C1[O-:2]
bonds: broken O2-H3; formed C1-H3
reaction energy: 57 kJ/mol


reactant: C[N:1]1C(F)=CC=C[CH2:2]1
product: C/[N:1]=C(F)/C=C\C=[CH2:2]
bonds: broken N1-C2
reaction energy: 20 kJ/mol

reactant: CN1C(F)=[CH:2]C=C[CH2:1]1
product: C[N+]1=C(F)[CH2:2]C=C[CH-:1]1
bonds: broken C1-H3; formed C2-H3
reaction energy: 106 kJ/mol

reactant: CN1[CH2:1]C=CC=[C:2]1F
product: CN1[CH:1]=CC=C[CH:2]1F
bonds: broken C1-H3; formed C2-H3
reaction energy: -45 kJ/mol

reactant: FC1=CC=[CH:3]C[N:2]1[CH3:1]
product: FC1=[N:2]C[CH:3]([CH3:1])C=C1
bonds: broken C1-N2; formed C1-C3
reaction energy: -59 kJ/mol

reactant: FC1=CC=[CH:2]CN1[CH3:1]
product: F[C-]1C=C[CH2:2]C[N+]1=[CH2:1]
bonds: broken C1-H3; formed C2-H3
reaction energy: 116 kJ/mol

reactant: CN1[CH2:1][CH:2]=CC=[C:3]1F
product: CN1[C@@H:1]2[CH2:2]C=C[C@:3]12F
bonds: broken C1-H4; formed C1-C3, C2-H4
reaction energy: 75 kJ/mol


reactant: FC(F)(F)CO/[CH:1]=C\[OH:2]
product: FC(F)(F)CO[CH2:1]C=[O:2]
bonds: broken O2-H3; formed C1-H3
reaction energy: -20 kJ/mol

reactant: O/C=C\O[CH2:1][C:2](F)(F)[F:3]
product: O/C=C\O[CH:1]=[C:2](F)F.[FH:3]
bonds: broken C1-H4, C2-F3; formed F3-H4
reaction energy: 143 kJ/mol

reactant: O/[CH:1]=[CH:2]\OC[C:3](F)(F)[F:4]
product: O[C@H:1]([C@@H:2]1OC[C:3]1(F)F)[F:4]
bonds: broken C3-F4; formed C1-F4, C2-C3
reaction energy: 22 kJ/mol

reactant: O/[CH:1]=[CH:2]\OC[C:3](F)(F)[F:4]
product: O[C@@H:1]1[C@@H:2]([F:4])OC[C:3]1(F)F
bonds: broken C3-F4; formed C1-C3, C2-F4
reaction energy: -48 kJ/mol


reactant: C=C(C)/C=C/OC[CH2:1][CH2:2][OH:3]
product: C=C(C)/C=C/OC[CH:1]=[CH2:2].[OH2:3]
bonds: broken C1-H4, C2-O3; formed O3-H4
reaction energy: 55 kJ/mol

reactant: OCCCO/C=C/[C:1]([CH3:2])=[CH2:3]
product: OCCCO/C=C/[C:1]#[CH:3].[CH4:2]
bonds: broken C1-C2, C3-H4; formed C2-H4
reaction energy: 151 kJ/mol


reactant: C[C:1]1=C([O:2][NH2:3])SC1
product: C[C:1]1([NH2:3])CSC1=[O:2]
bonds: broken O2-N3; formed C1-N3
reaction energy: -271 kJ/mol

reactant: CC1=C(ON)[S:1][CH2:2]1
product: CC(C(ON)=[S:1])=[CH2:2]
bonds: broken S1-C2
reaction energy: -62 kJ/mol


reactant: CS/[CH:1]=C/[O:2][CH2:3][CH:4]1CO1
product: C1O[C:4]1=[CH2:3].CS[CH2:1]C=[O:2]
bonds: broken O2-C3, C4-H5; formed C1-H5
reaction energy: 56 kJ/mol

reactant: CS/C=C/OC[CH:1]1[CH2:2][O:3]1
product: CS/C=C/OC[C:1]([CH3:2])=[O:3]
bonds: broken C1-H4, C2-O3; formed C2-H4
reaction energy: -117 kJ/mol

reactant: CS/C=C/O[CH2:1][CH:2]1C[O:3]1
product: CS/C=C/O/[CH:1]=[CH:2]\C[OH:3]
bonds: broken C1-H4, C2-O3; formed O3-H4
reaction energy: -47 kJ/mol